Computed activation energies (electronic energies, gas phase; ±0.6 kcal/mol)

**CC1(C)CC=C=C([SiH3])O1**
- C=CC#C[SiH3].CC(C)=O: barrier 30.0 kcal/mol  (retro-[4+2] cycloaddition)
- CC1(C)CC=CC(=[SiH2])O1: barrier 30.5 kcal/mol  ([1,3] hydrogen shift)
- C#CC(=O)[SiH3].C=C(C)C: barrier 38.7 kcal/mol  (retro-[4+2] cycloaddition)